Isomers by computed energy, kJ/mol (gas phase, electronic energies; best shapes found; ±1.4 kJ/mol)

CCCc1ccco1  0
CCCC#CCC=O  137
CCCC#C/C=C/O  155
CCC=C=C1CC1O  255
CCCC1=C=CCO1  275

CCCC1(C(C)C)CS1  0
CCCC(CS)=C(C)C  14
CC(C)C1(CS)CCC1  41